Calculated reactions, lowest barriers found (gas phase, electronic energies; products apart; closed-shell steps only; from a machine-learned potential, ±0.5 kcal/mol)

reactant: O=C(CO)C(O)Cc1ccccc1
product: O=C(CO)[C@@H]1C[C@H]2C=CC=C[C@@H]2O1
barrier: 90 kcal/mol
reaction energy: +32 kcal/mol

reactant: O=C(CO)C(O)Cc1ccccc1
product: C=O.O=CC(O)Cc1ccccc1
barrier: 113 kcal/mol
reaction energy: +26 kcal/mol

---

reactant: CC(O)C(=O)CO
product: C[C@@H]1O[C@@]1(O)CO
barrier: 57 kcal/mol
reaction energy: +18 kcal/mol

reactant: CC(O)C(=O)CO
product: C[C@@H](O)[C@@]1(O)CO1
barrier: 60 kcal/mol
reaction energy: +19 kcal/mol

reactant: CC(O)C(=O)CO
product: C=CC(=O)CO.O
barrier: 72 kcal/mol
reaction energy: +15 kcal/mol

reactant: CC(O)C(=O)CO
product: CC(=O)C(=O)CO.[H][H]
barrier: 95 kcal/mol
reaction energy: +26 kcal/mol

reactant: CC(O)C(=O)CO
product: CC=O.O=CCO
barrier: 97 kcal/mol
reaction energy: +21 kcal/mol

---

reactant: O=C(CO)C(O)Oc1ccccc1
product: O=CC(=O)CO.Oc1ccccc1
barrier: 48 kcal/mol
reaction energy: +15 kcal/mol

reactant: O=C(CO)C(O)Oc1ccccc1
product: C=O.OCOc1ccccc1.[C-]#[O+]
barrier: 78 kcal/mol
reaction energy: +26 kcal/mol